Lowest calculated barriers found (electronic energies, gas phase; products apart; closed-shell steps only)

reactant: C=C1O[C@@](C)(N)[C@@H]2CC[C@H]1C2
product: CC(=N)[C@@H]1CC[C@H](C(C)=O)C1
barrier: 141 ± 3 kJ/mol
reaction energy: -16 ± 3 kJ/mol

reactant: C=C1O[C@@](C)(N)[C@@H]2CC[C@H]1C2
product: C=C(O)[C@H]1CC[C@@H](C(C)=N)C1
barrier: 216 ± 3 kJ/mol
reaction energy: 38 ± 3 kJ/mol

* * *

reactant: O=C(Cl)OC1=C(P)CC1
product: C=C(P)C(=C)OC(=O)Cl
barrier: 149 ± 3 kJ/mol
reaction energy: -23 ± 3 kJ/mol

reactant: O=C(Cl)OC1=C(P)CC1
product: O=C1CCC1=P.O=CCl
barrier: 212 ± 3 kJ/mol
reaction energy: 55 ± 3 kJ/mol

reactant: O=C(Cl)OC1=C(P)CC1
product: CCC(=C=P)OC(=O)Cl
barrier: 309 ± 9 kJ/mol
reaction energy: 13 ± 3 kJ/mol

* * *

reactant: C=C(C)C(C)C(C)(C)O
product: C=C(C)C(C)C(=C)C.O
barrier: 286 ± 2 kJ/mol
reaction energy: 60 ± 2 kJ/mol

reactant: C=C(C)C(C)C(C)(C)O
product: C=C(C)C(C)=C(C)C.O
barrier: 297 ± 2 kJ/mol
reaction energy: 57 ± 2 kJ/mol

reactant: C=C(C)C(C)C(C)(C)O
product: C=C(C)CC.CC(C)=O
barrier: 351 ± 2 kJ/mol
reaction energy: 39 ± 2 kJ/mol

reactant: C=C(C)C(C)C(C)(C)O
product: C.C=C(C)C(C)C(C)=O
barrier: 365 ± 2 kJ/mol
reaction energy: 27 ± 2 kJ/mol

reactant: C=C(C)C(C)C(C)(C)O
product: C=C(C)C(C)(C)C(C)O
barrier: 415 ± 2 kJ/mol
reaction energy: 7 ± 2 kJ/mol

reactant: C=C(C)C(C)C(C)(C)O
product: C[C@@H]1CC[C@](C)(O)[C@@H]1C
barrier: 466 ± 2 kJ/mol
reaction energy: -59 ± 2 kJ/mol

* * *

reactant: CC#CC(C)(F)/C(Cl)=C(/O)S
product: C/C=C1\[C@@](C)(F)[C@]1(Cl)C(O)=S
barrier: 139 ± 3 kJ/mol
reaction energy: -24 ± 3 kJ/mol

reactant: CC#CC(C)(F)/C(Cl)=C(/O)S
product: C#CC.C/C(F)=C(\Cl)C(O)=S
barrier: 162 ± 3 kJ/mol
reaction energy: 49 ± 3 kJ/mol

reactant: CC#CC(C)(F)/C(Cl)=C(/O)S
product: CC#CC(C)(F)C(Cl)=C=S.O
barrier: 183 ± 3 kJ/mol
reaction energy: 75 ± 3 kJ/mol

reactant: CC#CC(C)(F)/C(Cl)=C(/O)S
product: C/C=C1\[C@@](C)(F)[C@]1(Cl)C(=O)S
barrier: 210 ± 3 kJ/mol
reaction energy: -41 ± 3 kJ/mol

reactant: CC#CC(C)(F)/C(Cl)=C(/O)S
product: C=C=C1[C@@](C)(F)[C@@]1(Cl)[C@@H](O)S
barrier: 267 ± 3 kJ/mol
reaction energy: 90 ± 3 kJ/mol

reactant: CC#CC(C)(F)/C(Cl)=C(/O)S
product: C=C=C1[C@@](Cl)([C@H](O)S)[C@]1(C)F
barrier: 273 ± 3 kJ/mol
reaction energy: 88 ± 3 kJ/mol